Calculated reactions, lowest barriers found (gas phase, electronic energies; relative to separate molecules; from a machine-learned potential, ±0.8 kcal/mol)

B/C=C(/Br)NO.CC1N=C(N)N1

| product | reaction energy (kcal/mol) | barrier (kcal/mol) | kind |
|---|---|---|---|
| BC[C@@](Br)(NO)N1C(N)=N[C@@H]1C | -16.6 | 33.9 | addition |
| CC1N=C(N[BH2-]/C=C(/Br)NO)[NH2+]1 | -6.4 | 55.9 | addition |